Isomers by computed energy, kcal/mol (gas phase, no zero-point energy; best shapes found; from a machine-learned potential, ±0.6 kcal/mol)

isomer,energy
C[C@@H]1C[C@@H](Cl)[C@@H](C)O1,0.0
C/C=C\[C@@H](Cl)[C@@H](C)O,9.9
CC[C@H]1O[C@H](C)[C@@H]1Cl,17.9

---

isomer,energy
C/C=C1\CCSC1N,0.0
CC/C(=C\N)CC=S,15.0
CC[C@@]1(C=N)C[C@@H]1S,19.5
CC/C(C=[NH2+])=C/C[S-],42.1